Calculated reaction energies (gas phase, no zero-point energy; reactants and products apart; closed-shell steps only; ±0.6 kcal/mol)

From C=C1CC1.CN1C(N)=C1O
  CN1C(=O)C1(N)C1(C)CC1   energy change -89.2 kcal/mol

* * *

From CC1=CCC[C@@H](S)[C@H]1C
  C[C@H]1[C@H](C)[C@H]2CC[C@@H]1S2   energy change -9.4 kcal/mol
  CC/C(C)=C\CCC=S   energy change 21.4 kcal/mol
  C.CC1=CC(S)CC=C1   energy change 18.5 kcal/mol
  C=C[C@H](C)[C@H](C)C(=C)S   energy change 23.9 kcal/mol

* * *

From C=[N+]([BH2-]C)CNC(C)=O
  C=[N+]([BH2-]C)COC(C)=N   energy change 19.4 kcal/mol
  BN(CC)CNC(C)=O   energy change -24.1 kcal/mol
  CBN1CN=C(C)OC1.[H][H]   energy change 4.4 kcal/mol
  BN1CN=C(C)OC1.C   energy change -2.0 kcal/mol
  C=[N+]1CNC(C)O[BH-]1C   energy change -16.4 kcal/mol
  C=C1NC[NH+]([BH2-]C)CO1   energy change 20.8 kcal/mol
  C=C=O.C=[N+]([BH2-]C)CN   energy change 44.7 kcal/mol
  C.C=[N+]([BH2-]C)CN=C=O   energy change 20.4 kcal/mol

* * *

From CO[C@@](F)(C#CF)O[C@@H](F)Br
  COC(F)=C=C(F)Br.O=CF   energy change -11.4 kcal/mol
  COC(F)=C=CF.O=C(F)Br   energy change -12.2 kcal/mol
  C=O.FC=C=C(F)OC(F)Br   energy change 9.6 kcal/mol
  COC(=C=C(F)F)OC(F)Br   energy change -11.3 kcal/mol
  COC(F)=C=C(F)F.O=CBr   energy change -6.4 kcal/mol
  COC(F)=C=C(F)OC(F)Br   energy change -13.9 kcal/mol